Isomers, calculated energies in kJ/mol (electronic energies, gas phase; best shapes found; from a machine-learned potential, ±3 kJ/mol)

CC(C)(SF)C(F)C(N)=O ≈ CC1(C)SN[C@](O)(F)[C@@H]1F < CS[C@](C)(F)[C@H](F)C(=N)O < CC(C)(SF)C(F)C(=N)O
0, 0, 24, 60